Loss of formic acid: 6 computed examples (gas phase, electronic energies; products apart; closed-shell steps only)

reaction energy in kJ/mol
- CC(C)N(NS)C(C)OC=O → C=CN(NS)C(C)C.O=CO: 67 ± 3
- CN(C=C=O)C(O)O → CNC=C=O.O=CO: 10 ± 2
- CC/C=C(\C)C1OO1 → C=C=CCC.O=CO: -211 ± 1
- CN(C=C=O)C(O)O → C/N=C\C=O.O=CO: -12 ± 2
- C=NCC(O)O → C=NC.O=CO: 16 ± 2
- CC(C)(F)CC(O)O → CC(C)(C)F.O=CO: -1 ± 2